Calculated reactions, lowest barriers found (electronic energies, gas phase; products apart; ±0.6 kcal/mol)

reaction, reaction energy, barrier (kcal/mol)
CC(O)(CCl)N1CC1>>C1CN1.CC(=O)CCl,+16.0,40.7
CC(O)(CCl)N1CC1>>CC(Cl)(CO)N1CC1,+1.4,56.4
CC(O)(CCl)N1CC1>>C/C(=C\Cl)N1CC1.O,+22.1,60.0
CC(O)(CCl)N1CC1>>C=C(CCl)N1CC1.O,+19.3,60.0
CC(O)(CCl)N1CC1>>[CH2-]C(O)(CCl)[NH+]1CC1,+66.4,71.2
CC(O)(CCl)N1CC1>>C1CN1.C=C(O)CCl,+26.2,73.9
CC(O)(CCl)N1CC1>>C.O=C(CCl)N1CC1,+7.3,87.3
C[C@@H]1C2=C(F)[C@@H]21>>FC1=C[C@@H]2C[C@H]12,-32.3,30.8